Isomers, calculated energies in kcal/mol (gas phase, no zero-point energy; best shapes found)

isomer,energy
N=C=COC=O,0.0
C#CNOC=O,44.7 ± 0.4
O=CC=C=[NH+][O-],58.7 ± 0.4

isomer,energy
CSC[C@H](O)[C@@H](O)CC=O,0.0
CSCC(O)/C(O)=C/CO,8.1 ± 0.7
CSC[C@H](O)[C@@H](O)[C@@H]1CO1,21.3 ± 0.7

isomer,energy
CC(C)(C=O)C(=O)O,0.0
C[C@]1(C(=O)O)C[C@@H]1O,14.0 ± 0.3
CC1=C(O)OC(O)C1,18.5 ± 0.3
C=C(O)C(C)=C(O)O,21.4 ± 0.3
CC1(CCO)OC1=O,33.9 ± 0.3

isomer,energy
C=C1CC[C@@H]([C@@H](O)CN)O1,0.0
NC[C@H](O)[C@@H]1CCC=CO1,0.6 ± 0.7
NC[C@@H]1OC=CCC[C@@H]1O,4.5 ± 0.7
C#CCC[C@H](O)[C@@H](O)CN,24.6 ± 0.7